Loss of hydrogen chloride, calculated barrier and reaction energy (gas phase, electronic energies; products apart; closed-shell steps only; ±0.6 kcal/mol)

(barrier, reaction energy; kcal/mol)
FCC(NOCl)OCS>>Cl.[O-]/[NH+]=C(/CF)OCS  19.1  -18.4
CCC(Cl)CCS>>CCCC1CS1.Cl  63.5  16.6
C/C(CNCN)=C(/O)Cl>>CC(=C=O)CNCN.Cl  45.5  9.1
C=C(OC)OC(Cl)CO>>C=C(OC)OCC=O.Cl  56.6  13.7
C=C(CF)/C(Cl)=C/N>>C=C(C=C=N)CF.Cl  85.3  25.2
CO/C(CCl)=N/CSC>>C=C(/N=C\SC)OC.Cl  60.2  18.7
CCC(Cl)CCS>>C/C=C/CCS.Cl  55.3  19.5